Loss of methylamine, calculated barrier and reaction energy (gas phase, electronic energies; products apart; closed-shell steps only)

(barrier, reaction energy; kJ/mol)
CN[C@H]1COCCC[C@H]1C → CC1C=COCCC1.CN: 288 ± 3, 62 ± 3
C=C([C@@H](C)CN)[C@H](C)CNC → C=C(C)C(=C)C(C)CN.CN: 286 ± 3, 64 ± 3
CNC(N)/C(O)=C(\C)Cl → C/C(Cl)=C(/O)C=N.CN: 266 ± 3, 63 ± 3
CNSCN → CN.NC=S: 244 ± 2, -12 ± 1
CNCCON(C)C → C=CON(C)C.CN: 296 ± 3, 61 ± 2
CC(S)(CN)CCl → CC(=S)CCl.CN: 301 ± 2, 103 ± 2
CCC(N)(OC)[SiH2]CCS → CCC(=O)[SiH2]CCS.CN: 291 ± 3, 18 ± 3
CN[C@H](C)[C@](C)(N)NC → CN.CNC(C)C(C)=N: 235 ± 3, 61 ± 3
CC[C@H](O)[C@@H](N)CN → CCC(O)C=N.CN: 457 ± 2, 85 ± 2